Calculated relative energies of isomers, eV (electronic energies, gas phase; best shapes found; machine-learned potential)

| isomer | energy |
|---|---|
| NC(O)OCN(S)C=O | 0.00 |
| NC(OC=O)OCNS | 0.29 ± 0.03 |
| N[C@H]1OCN(S)[C@H](O)O1 | 0.34 ± 0.03 |
| N=COC(O)N(S)CO | 0.60 ± 0.03 |
| [NH2+]=COCN(S)C([O-])O | 2.30 ± 0.03 |

| isomer | energy |
|---|---|
| N=C=C1OC(=O)C(Br)S1 | 0.00 |
| N#C[C]SC(O)C(=O)Br | 1.13 ± 0.03 |
| N=C=C1OC(C(=O)Br)S1 | 1.21 ± 0.03 |
| [NH+]#CC(=O)S/C=C(/[O-])Br | 1.32 ± 0.09 |
| [NH+]#CC(=O)S/C=C(\[O-])Br | 1.32 ± 0.09 |
| [NH+]#CC(=S)O/C=C(\[O-])Br | 1.71 ± 0.09 |
| [NH+]#CC(=S)O/C=C(/[O-])Br | 1.72 ± 0.09 |

| isomer | energy |
|---|---|
| CC(=N)C(O)C=O | 0.00 |
| CC(=N)C1(O)CO1 | 0.66 ± 0.02 |
| C=C(O)/C(C)=[NH+]\[O-] | 1.55 ± 0.02 |
| CC1=C(O)CON1 | 1.93 ± 0.02 |

| isomer | energy |
|---|---|
| C/C(=N\O)N(C)C | 0.00 |
| CC(N[O-])=[N+](C)C | 0.64 ± 0.02 |
| [CH2-]/[N+](C)=C(/C)NO | 2.02 ± 0.02 |
| C=C([N-]O)[NH+](C)C | 2.09 ± 0.02 |